Calculated reactions (electronic energies, gas phase; reactants and products apart; from a machine-learned potential)

C/C(=C/[CH:1](C)N)[CH2:2][Cl:3]>>CC(/C=[C:1](/C)N)=[CH2:2].[ClH:3]
broken C1–H4, C2–Cl3; formed Cl3–H4
Ea = 200 ± 2 kJ/mol, reaction energy 33 ± 2 kJ/mol

C/C(=C/[CH:1](C)[NH2:2])[CH2:3]Cl>>CC(/C=[CH:1]/C)=[CH:3]/Cl.[NH3:2]
broken C1–N2, C3–H4; formed N2–H4
Ea = 203 ± 2 kJ/mol, reaction energy 43 ± 2 kJ/mol

C/C(=C/[CH:1]([CH3:2])[NH2:3])CCl>>C/C(=C/[CH:1]=[CH2:2])CCl.[NH3:3]
broken C1–N3, C2–H4; formed N3–H4
Ea = 301 ± 2 kJ/mol, reaction energy 53 ± 2 kJ/mol

CC(/[CH:2]=[C:1](/C)CCl)[NH2:3]>>C[C@@H]1[C@@H:2]([C@@H:1](C)CCl)[NH:3]1
broken N3–H4; formed C1–H4, C2–N3
Ea = 331 ± 2 kJ/mol, reaction energy 38 ± 2 kJ/mol

C[C@H]1[C@H]2C[C@H]2[NH:3][C@H:1]1[F:2]>>C[C@H]1[C@H]2C[C@H]2[N:3]=[CH:1]1.[FH:2]
broken C1–F2, N3–H4; formed F2–H4
Ea = 159 ± 2 kJ/mol, reaction energy 51 ± 2 kJ/mol

C[C@@H]1[C@H](F)N[C@@H:1]2[CH2:2][C@H:3]12>>C[C@@H]1[C@H](F)N[CH:1]=[C:3]1[CH3:2]
broken C1–C2, C3–H4; formed C2–H4
Ea = 289 ± 9 kJ/mol, reaction energy -48 ± 2 kJ/mol

C[C@@H]1[C@H](F)N[C@@H:1]2[CH2:2][C@H:3]12>>C[C@@H]1[C@H](F)N[CH2:1][C:3]1=[CH2:2]
broken C1–C2, C3–H4; formed C1–H4
Ea = 290 ± 2 kJ/mol, reaction energy -30 ± 2 kJ/mol

C[C@H]1[C@@H]2[C@H]([NH:1][C@H]1F)[CH2:2]2>>C[C@H]1[C@@H]2[C@H]([NH2+:1][C@H]1F)[CH-:2]2
broken C2–H3; formed N1–H3
Ea = 325 ± 2 kJ/mol, reaction energy 311 ± 2 kJ/mol

C[C@@H]1[C@H](F)[NH:1][C@@H:2]2C[C@H:3]12>>C[C@@H]1[C@H](F)[N:1]=[CH:2]C[CH2:3]1
broken N1–H4, C2–C3; formed C3–H4
Ea = 364 ± 2 kJ/mol, reaction energy -50 ± 2 kJ/mol

C[C@H:1]1[C@H]2C[C@H]2[NH:3][C@H:2]1F>>C[CH2:1][C@H]1C[C@H]1/[N:3]=[CH:2]\F
broken C1–C2, N3–H4; formed C1–H4
Ea = 435 ± 2 kJ/mol, reaction energy 48 ± 2 kJ/mol

O=N[C@H]1[C:2]2=C[C@H:3]12.OC(=S)CC[SH:1]>>O=N[C@H]1[C@H:2]([S:1]CCC(O)=S)C=[CH:3]1
broken S1–H4, C2–C3; formed S1–C2, H4–C2
Ea = 31 ± 4 kJ/mol, reaction energy -294 ± 4 kJ/mol

C1=C2[C@H]1[C@H]2[N:4]=[O:3].SCCC([OH:1])=[S:2]>>SCCC(=[O:1])[S:2][N:4]([C@H]1C2=C[C@@H]21)[OH:3]
broken O1–H5; formed S2–N4, H5–O3
Ea = 51 ± 4 kJ/mol, reaction energy -76 ± 4 kJ/mol

O=N[C@@H]1[C@@H]2[C:3]1=[CH:4]2.SCCC([OH:1])=[S:2]>>O=N[C@@H]1[C@@H]2[C@@:3]1([S:2]C(CCS)=[O:1])[CH2:4]2
broken O1–H5; formed S2–C3, H5–C4
Ea = 99 ± 4 kJ/mol, reaction energy -240 ± 4 kJ/mol